Computed activation energies (gas phase, no zero-point energy; relative to separate molecules)

# C=CC(=C)C.ClCc1ccncc1
→ C=C[C@@]1(C)C[C@@H]2C=C(CCl)[C@H]1C=N2: Ea = 29.9 ± 0.9 kcal/mol
→ C/C=C(/C)Cc1cc(CCl)ccn1: Ea = 42.5 ± 2.2 kcal/mol
→ C/C=C(\C)Cc1cnccc1CCl: Ea = 75.1 ± 0.9 kcal/mol
# C=P(C)(C)C.OCCCl
→ CP(C)(C)(C)OCCCl: Ea = -1.6 ± 0.7 kcal/mol
# C#CCC(C)(C#[O+])[N+](=O)[O-]
→ C#CCC(=C)C#[O+].O=NO: Ea = 41.9 ± 0.7 kcal/mol
→ C#CCO[N+](=O)C(C)=C=O: Ea = 51.6 ± 0.8 kcal/mol
→ C=C(C/C=C\C#[O+])[N+](=O)[O-]: Ea = 87.1 ± 1.1 kcal/mol